Isomers, calculated energies in kJ/mol (gas phase, no zero-point energy; best shapes found)

CSC1=CNCS1 < C=[NH+]/C=C(\[S-])SC < CSC1[CH-][NH+]=CS1 < CSC1[C]NCS1
0, 54 ± 2, 110 ± 2, 115 ± 2

CCC(=C=O)C(C)=O < CCC1=COCC1=O < CC/C(C=O)=C1/CO1
0, 1 ± 1, 153 ± 1

CC1=C(P)CN=CC1 < CC1CC=NC=C1P < CC1(P)C=CN=CC1 < C[C@]12C[C@H]1N=C[C@H]2P < C[C@]12C[C@H]1N[C@H]1P[C@H]12
0, 5 ± 2, 10 ± 2, 44 ± 2, 81 ± 2

CC1COC=N/C1=C/C=O < CC1=C(/C=C\O)N=COC1 < O/C=C\[C@]12C[C@H]1COC=N2 ≈ C[C@H]1[C@H]2OC=N[C@@]12/C=C\O < C=N/C(=C/C=O)C(C)C=O < C/C=C1/C=C\OCO\C=N/1 < CO/C=C\C1=CCOC=N1
0, 11 ± 3, 71 ± 3, 71 ± 3, 76 ± 3, 94 ± 3, 99 ± 3